Calculated relative energies of isomers, kcal/mol (gas phase, electronic energies; best shapes found; from a machine-learned potential)

| isomer | energy |
|---|---|
| C[C@@H](Cl)[C@]1(F)N=C1Cl | 0.0 |
| C/C=C(F)/C(Cl)=N\Cl | 6.4 ± 0.6 |
| CC1C(F)=C(Cl)N1Cl | 23.2 ± 0.6 |

| isomer | energy |
|---|---|
| O=[N+]([O-])Nc1ccc(C2CC2)cc1 | 0.0 |
| [O-]/[N+](O)=N\c1ccc(C2CC2)cc1 | 7.7 ± 0.9 |
| N=C1C=CC(C2CC2)=CC1ON=O | 13.7 ± 0.9 |
| N=[N+]([O-])Oc1ccc(C2CC2)cc1 | 15.7 ± 0.9 |

| isomer | energy |
|---|---|
| CC(=O)Nc1ccc(-c2ccccc2)cc1 | 0.0 |
| C/C(O)=N\c1ccc(-c2ccccc2)cc1 | 10.2 ± 1.1 |
| CC(=O)/N=C1\C=CC(c2ccccc2)=CC1 | 33.9 ± 1.1 |

| isomer | energy |
|---|---|
| C/C(P)=C\C=S | 0.0 |
| C=C(P)/C=C/S | 2.5 ± 0.4 |
| C=C(P)C1CS1 | 3.9 ± 0.4 |
| C=C(P)CC=S | 7.1 ± 0.4 |
| PC1=CC(S)C1 | 12.2 ± 0.4 |

| isomer | energy |
|---|---|
| Fc1ccc(C(F)F)cc1 | 0.0 |
| FC1=C[C@@H]2[C@H](F)[C@]2(F)C=C1 | 47.1 ± 0.7 |
| FC(F)[C@]12C=C[C@]3(F)[C@H]1[C@@H]32 | 76.5 ± 0.7 |

| isomer | energy |
|---|---|
| CC(=N)C(C)/C(C)=C\C=O | 0.0 |
| CCC(C)(C=C=O)C(C)=N | 4.2 ± 0.7 |
| C[C@H]1[C@](C)(C=C=O)[C@]1(C)N | 17.4 ± 0.7 |